Lowest calculated barriers found (gas phase, electronic energies; products apart; closed-shell steps only)

Reactions of C=C(C)CCCC(C)C

| product | reaction energy (kcal/mol) | barrier (kcal/mol) |
|---|---|---|
| C=C(C)C.C=CC(C)C | 22.6 ± 0.4 | 59.1 ± 0.4 |
| CC(C)C[C@H]1C[C@@H](C)C1 | 4.0 ± 0.4 | 81.8 ± 2.0 |
| C[C@@H]1CCC[C@@H](C)CC1 | -11.7 ± 0.4 | 113.4 ± 0.4 |